Computed barriers and reaction energies (gas phase, no zero-point energy; ±3 kJ/mol)

reactant: CC1(C)CCB(N)C(C[SH:1])=[N:2]1
product: CC1(C)CCB(N)C(C[S-:1])=[NH+:2]1
bonds: broken S1-H3; formed N2-H3
barrier: 46 kJ/mol
reaction energy: 44 kJ/mol

reactant: CC1(C)CC[B:1](N)[C:2](C[SH:3])=N1
product: CC(C)(CC[BH:1]N)/N=[C:2]1/C[S:3]1
bonds: broken B1-C2, S3-H4; formed B1-H4, C2-S3
barrier: 284 kJ/mol
reaction energy: 139 kJ/mol

reactant: CC1(C)CC[B:1]([NH2:2])[C:3](CS)=N1
product: CC(C)(CC[B:1]=[NH:2])/N=[CH:3]/CS
bonds: broken B1-C3, N2-H4; formed C3-H4
barrier: 345 kJ/mol
reaction energy: 142 kJ/mol

reactant: CC1(C)C[CH2:1][B:2]([NH2:3])C(CS)=N1
product: CC(C)(C[CH3:1])/N=C(/CS)[B:2]=[NH:3]
bonds: broken C1-B2, N3-H4; formed C1-H4
barrier: 348 kJ/mol
reaction energy: 153 kJ/mol

reactant: C[C:1]1([CH3:2])N=C(CS)B(N)C[CH2:3]1
product: C[C:1](/N=C(/CS)B(N)C[CH3:3])=[CH2:2]
bonds: broken C1-C3, C2-H4; formed C3-H4
barrier: 475 kJ/mol
reaction energy: 77 kJ/mol